Calculated reactions, lowest barriers found (electronic energies, gas phase; reactants and products apart; closed-shell steps only; from a machine-learned potential)

{
  "reactant": "NC1OC12SCCS2",
  "reactions_kj_mol": [
    {
      "product": "NC1SCCSC1=O",
      "barrier": 63,
      "reaction_energy": -93,
      "error": 2
    },
    {
      "product": "NC(=O)C1SCCS1",
      "barrier": 143,
      "reaction_energy": -151,
      "error": 2
    },
    {
      "product": "N=CC1(O)SCCS1",
      "barrier": 250,
      "reaction_energy": -54,
      "error": 2
    },
    {
      "product": "C=CS[C@]1(S)O[C@H]1N",
      "barrier": 319,
      "reaction_energy": 86,
      "error": 2
    }
  ]
}

---

{
  "reactant": "CCC1=C2CC12.NOC(=O)Cl",
  "reactions_kj_mol": [
    {
      "product": "CCC1=CCC1NOC(=O)Cl",
      "barrier": 54,
      "reaction_energy": -286,
      "error": 3
    },
    {
      "product": "CC[C@]1([C@](O)(Cl)ON)C2=C[C@H]21",
      "barrier": 147,
      "reaction_energy": 2,
      "error": 3,
      "type": "addition"
    }
  ]
}

---

{
  "reactant": "CCC(=O)CCc1ccccc1",
  "reactions_kj_mol": [
    {
      "product": "CCC1=CC[C@H]2C=CC=C[C@@H]2O1",
      "barrier": 352,
      "reaction_energy": 134,
      "error": 2
    },
    {
      "product": "C=C.O=CCCc1ccccc1",
      "barrier": 362,
      "reaction_energy": 138,
      "error": 2,
      "type": "loss of ethylene"
    }
  ]
}

---

{
  "reactant": "CCCC(OC)SCC",
  "reactions_kj_mol": [
    {
      "product": "C=C.CCCC(S)OC",
      "barrier": 305,
      "reaction_energy": 101,
      "error": 3,
      "type": "loss of ethylene"
    }
  ]
}

---

{
  "reactant": "CC1=C(N=O)CCCO1",
  "reactions_kj_mol": [
    {
      "product": "CC12OCCCC1=[N+]2[O-]",
      "barrier": 190,
      "reaction_energy": 169,
      "error": 3,
      "type": "ring closure (ring of 3)"
    },
    {
      "product": "C=C.C=C(N=O)C(C)=O",
      "barrier": 238,
      "reaction_energy": 169,
      "error": 3,
      "type": "retro-[4+2] cycloaddition"
    },
    {
      "product": "C=CC/C(N=O)=C(/C)O",
      "barrier": 321,
      "reaction_energy": 57,
      "error": 3
    }
  ]
}

---

{
  "reactant": "O=C(O)CC(=O)CCl",
  "reactions_kj_mol": [
    {
      "product": "C=C(O)CCl.O=C=O",
      "barrier": 125,
      "reaction_energy": 13,
      "error": 2,
      "type": "loss of carbon dioxide"
    },
    {
      "product": "O=C(O)/C=C(/O)CCl",
      "barrier": 258,
      "reaction_energy": 17,
      "error": 2,
      "type": "[1,3] hydrogen shift"
    },
    {
      "product": "OC1(O)C/C(=C\\Cl)O1",
      "barrier": 261,
      "reaction_energy": 142,
      "error": 2
    },
    {
      "product": "O=C(O)/C=C(\\O)CCl",
      "barrier": 270,
      "reaction_energy": -12,
      "error": 2,
      "type": "[1,3] hydrogen shift"
    },
    {
      "product": "O=C(O)C/C(O)=C\\Cl",
      "barrier": 283,
      "reaction_energy": 34,
      "error": 2,
      "type": "[1,3] hydrogen shift"
    },
    {
      "product": "O.O=C=CC(=O)CCl",
      "barrier": 304,
      "reaction_energy": 126,
      "error": 2,
      "type": "loss of water"
    },
    {
      "product": "CC(=O)CCl.O=C=O",
      "barrier": 314,
      "reaction_energy": -29,
      "error": 2,
      "type": "loss of carbon dioxide"
    }
  ]
}

---

{
  "reactant": "C/C=C(/CNN)CC(C)[SiH2]C",
  "reactions_kj_mol": [
    {
      "product": "C/C=C(/C=N)CC(C)[SiH2]C.N",
      "barrier": 284,
      "reaction_energy": -76,
      "error": 3,
      "type": "loss of ammonia"
    }
  ]
}

---

{
  "reactant": "CC(=O)OCC(=O)COC(F)(F)F",
  "reactions_kj_mol": [
    {
      "product": "CC1(O)OC=C(COC(F)(F)F)O1",
      "barrier": 190,
      "reaction_energy": 63,
      "error": 4
    },
    {
      "product": "C=C1OCC(O)(COC(F)(F)F)O1",
      "barrier": 239,
      "reaction_energy": 84,
      "error": 4
    },
    {
      "product": "CC(=O)OC/C(O)=C/OC(F)(F)F",
      "barrier": 263,
      "reaction_energy": 32,
      "error": 4
    },
    {
      "product": "CC(=O)OC/C(O)=C\\OC(F)(F)F",
      "barrier": 300,
      "reaction_energy": 33,
      "error": 4,
      "type": "[1,3] hydrogen shift"
    },
    {
      "product": "CC(=O)O/C=C(/O)COC(F)(F)F",
      "barrier": 300,
      "reaction_energy": 46,
      "error": 4,
      "type": "[1,3] hydrogen shift"
    },
    {
      "product": "C=C=O.O=C(CO)COC(F)(F)F",
      "barrier": 327,
      "reaction_energy": 159,
      "error": 4,
      "type": "loss of ketene"
    },
    {
      "product": "C=C(O)OCC(=O)COC(F)(F)F",
      "barrier": 327,
      "reaction_energy": 121,
      "error": 4,
      "type": "[1,3] hydrogen shift"
    }
  ]
}

---

{
  "reactant": "CCC(CC)C(C)N=N",
  "reactions_kj_mol": [
    {
      "product": "C/C=C/CC.C/C=N/N",
      "barrier": 226,
      "reaction_energy": 67,
      "error": 3
    },
    {
      "product": "CCC(CC)/C(C)=N\\N",
      "barrier": 278,
      "reaction_energy": -37,
      "error": 3,
      "type": "[1,3] hydrogen shift"
    },
    {
      "product": "CCC(CC)/C(C)=N/N",
      "barrier": 283,
      "reaction_energy": -39,
      "error": 3,
      "type": "[1,3] hydrogen shift"
    },
    {
      "product": "C.CCC(C=[N+]=[N-])CC",
      "barrier": 305,
      "reaction_energy": 58,
      "error": 3,
      "type": "loss of methane"
    },
    {
      "product": "CC=[N+]=[N-].CCCCC",
      "barrier": 324,
      "reaction_energy": 72,
      "error": 3
    }
  ]
}

---

{
  "reactant": "CC(=O)C[SiH3]",
  "reactions_kj_mol": [
    {
      "product": "C=C(C)O[SiH3]",
      "barrier": 124,
      "reaction_energy": -39,
      "error": 2,
      "type": "[1,3] shift of a group"
    },
    {
      "product": "C/C(O)=C/[SiH3]",
      "barrier": 255,
      "reaction_energy": 35,
      "error": 2,
      "type": "[1,3] hydrogen shift"
    },
    {
      "product": "C=C(O)C[SiH3]",
      "barrier": 284,
      "reaction_energy": 52,
      "error": 2,
      "type": "[1,3] hydrogen shift"
    },
    {
      "product": "C=[SiH2].CC=O",
      "barrier": 305,
      "reaction_energy": 208,
      "error": 2,
      "type": "loss of acetaldehyde"
    }
  ]
}

---

{
  "reactant": "CO/C(Br)=C/N.N#COC1CO1",
  "reactions_kj_mol": [
    {
      "product": "CO[C@](Br)(C=N)/N=C/O[C@H]1CO1",
      "barrier": 177,
      "reaction_energy": -121,
      "error": 4,
      "type": "addition"
    }
  ]
}

---

{
  "reactant": "O=C(COO)CC(F)(F)F",
  "reactions_kj_mol": [
    {
      "product": "O.O=CC(=O)CC(F)(F)F",
      "barrier": 206,
      "reaction_energy": -214,
      "error": 9,
      "type": "loss of water"
    },
    {
      "product": "OC1(CC(F)(F)F)COO1",
      "barrier": 216,
      "reaction_energy": 43,
      "error": 3
    },
    {
      "product": "OO/C=C(/O)CC(F)(F)F",
      "barrier": 282,
      "reaction_energy": 40,
      "error": 3,
      "type": "[1,3] hydrogen shift"
    },
    {
      "product": "OOC/C(O)=C\\C(F)(F)F",
      "barrier": 288,
      "reaction_energy": 48,
      "error": 3,
      "type": "[1,3] hydrogen shift"
    },
    {
      "product": "F.O=C(C=C(F)F)COO",
      "barrier": 306,
      "reaction_energy": 130,
      "error": 3,
      "type": "loss of hydrogen fluoride"
    }
  ]
}